Calculated relative energies of isomers, kcal/mol (electronic energies, gas phase; best shapes found; ±0.6 kcal/mol)

C=C(C)COC(=S)SN  0
C=CCCOC(=S)SN  2
NSC(=S)OCC1CC1  7

C[C@@]12O[C@H](F)C[C@]1(Cl)S2  0
C[C@@]1(S)O[C@H](F)C=C1Cl  2
F[C@@H]1C=C(Cl)[C@H](CS)O1  5
CC(=S)/C(Cl)=C\C(O)F  13
CC(=O)C(S)(Cl)/C=C\F  15
C=C(S)/C(Cl)=C\C(O)F  17